Easiest reactions found, calculated (electronic energies, gas phase; reactants and products apart; closed-shell steps only; machine-learned potential)

reaction, barrier, reaction energy (kcal/mol)
CC1C/C1=C/Br.N#CSN=N -> C[C@H]1C[C@@]1(N=N)[C@@H](Br)N=C=S | 37 ± 1 | -44 ± 1
NC[C@]1(Cl)C[C@@H](N)C(=O)O1 -> N[C@@H]1C[C@@](O)(Cl)CNC1=O | 45 ± 1 | -7 ± 1
NC[C@]1(Cl)C[C@@H](N)C(=O)O1 -> NC[C@@H]1OC(=O)[C@H](N)[C@@H]1Cl | 64 ± 1 | +3 ± 1
NC[C@]1(Cl)C[C@@H](N)C(=O)O1 -> N.NCC1(Cl)C=CC(=O)O1 | 67 ± 1 | +15 ± 1
NC[C@]1(Cl)C[C@@H](N)C(=O)O1 -> NC/C(Cl)=C/C(N)C(=O)O | 82 ± 1 | +12 ± 1
C[C@H]1CN[C@@H](CCO)C1 -> CC(CN)C/C=C/CO | 66 ± 1 | +15 ± 1
C[C@H]1CN[C@@H](CCO)C1 -> C=C[C@H]1C[C@@H](C)CN1.O | 75 ± 1 | +15 ± 1
C[C@H]1CN[C@@H](CCO)C1 -> C[C-]1C[NH2+]C(CCO)C1 | 81 ± 1 | +71 ± 1
C[C@H]1CN[C@@H](CCO)C1 -> CC(C)C/N=C\CCO | 110 ± 1 | +15 ± 1
CC(O)(C=N)C=N -> C#N.C/C(O)=C/N | 47 ± 1 | +9 ± 1
CC(O)(C=N)C=N -> C=C(C=N)C=N.O | 77 ± 1 | +14 ± 1
CC(O)(C=N)C=N -> C[C@]1(O)C=N[C@H]1N | 82 ± 1 | +11 ± 1
CC(O)(C=N)C=N -> CC(=C=N)C=N.O | 91 ± 1 | +18 ± 1
CC(O)(C=N)C=N -> C=N.CC(=O)C=N | 97 ± 2 | +19 ± 1
CC(O)(C=N)C=N -> C.N=CC(=O)C=N | 98 ± 1 | +15 ± 1
CC[C@H](C)[C@H](N)C(C)(C)N -> CC(C)(N)C=N.CCCC | 99 ± 1 | +14 ± 1
CC[C@H](C)[C@H](N)C(C)(C)N -> CC(C)=N.CCC(C)CN | 103 ± 1 | +14 ± 1
FC#C[C@]12N[C@H]1O2 -> N=C(C#CF)C=O | 4 ± 1 | -68 ± 1
FC#C[C@]12N[C@H]1O2 -> N=CC(=O)C#CF | 6 ± 1 | -67 ± 1
O=N[C@H]1[C@@H](F)[C@@H]2O[C@H]12 -> O=C[C@@H]1[C@H](F)[C@@H]1N=O | 51 ± 2 | -21 ± 1
C#COC1(F)C=CC1=C -> C=C1C(F)=CC1C=C=O | 24 ± 1 | -38 ± 1
C#COC1(F)C=CC1=C -> O=C=CCC1=CC=C1F | 40 ± 1 | 0 ± 1
C#COC1(F)C=CC1=C -> C#CO/C(F)=C\C=C=C | 46 ± 1 | +8 ± 1
C#COC1(F)C=CC1=C -> C#COC1=CC=C1CF | 84 ± 1 | +41 ± 1